Computed reactions and their energies (gas phase, no zero-point energy; relative to separate molecules; products apart, ions in contact; closed-shell steps only; from a machine-learned potential)

**CC(C)(O)C(CO)C1=CC1**
* C=O.CC(C)(O)C=C1CC1, energy change 7.1 ± 0.4 kcal/mol
* CC(C)=O.OCC=C1CC1, energy change -1.3 ± 0.4 kcal/mol
* CC(C)=O.OCCC1=CC1, energy change 11.6 ± 0.4 kcal/mol
* C.CC(=O)C(CO)C1=CC1, energy change 10.6 ± 0.4 kcal/mol
* C=O.CC(C)(O)CC1=CC1, energy change 19.6 ± 0.4 kcal/mol

**CS.C[Si](C)(C)C1CN1**
* CN1CC1[Si](C)(C)C.S, energy change 0.6 ± 0.6 kcal/mol
* C[Si](C)(C)C(N)CCS, energy change -33.0 ± 0.6 kcal/mol

**CC#CCSN.FC1C=CN1**
* CC(=C=CSN)[C@@H]1C[C@H](F)N1, energy change -34.0 ± 0.8 kcal/mol
* C/C=C(\CSN)[C@@H]1C=N[C@@H]1F, energy change -45.5 ± 0.8 kcal/mol
* CC(=C=CSN)[C@@H]1C[C@@H](F)N1, energy change -37.0 ± 0.8 kcal/mol
* C=C=C(CSN)[C@@H]1CN[C@H]1F, energy change -31.3 ± 0.8 kcal/mol
* C/C=C(\CSN)[C@@H]1C=N[C@H]1F, energy change -44.4 ± 0.8 kcal/mol

**C[C@@]1(S)ON[C@H]1F**
* CC(=S)C(F)NO, energy change -8.8 ± 0.5 kcal/mol

**CC1C(S)=C1Cl.O=C1C=C1Br**
* C[C@@H]1[C@@]2(S)[C@@H](C(Br)=C=O)[C@@]12Cl, energy change -49.8 ± 0.8 kcal/mol
* C[C@@H]1C(=S)[C@@]1(Cl)[C@@]1(O)C=C1Br, energy change -26.0 ± 0.8 kcal/mol
* CC1=C(S)[C@@]1(Cl)[C@@]1(O)C=C1Br, energy change -23.7 ± 0.8 kcal/mol

**N#CCN=C=O.OCC1(S)C=C1**
* N#C/C=N/C(=O)[C@@H]1C[C@@]1(S)CO, energy change -38.6 ± 0.8 kcal/mol
* N#CC/N=C(/O)SC1(CO)C=C1, energy change -8.4 ± 0.8 kcal/mol

**NCC1CN1**
* [CH2-]/[NH+]=C/CN, energy change 21.5 ± 0.4 kcal/mol
* C=[NH+][CH-]CN, energy change 21.5 ± 0.4 kcal/mol
* N=CCCN, energy change -16.8 ± 0.3 kcal/mol
* C/N=C/CN, energy change -11.5 ± 0.3 kcal/mol
* NCC1[CH-][NH2+]1, energy change 47.5 ± 0.4 kcal/mol
* N/C=C/CN, energy change -13.6 ± 0.3 kcal/mol
* C=NCCN, energy change -8.5 ± 0.3 kcal/mol
* N/C=C\CN, energy change -15.7 ± 0.3 kcal/mol
* [NH3+]C[C-]1CN1, energy change 68.8 ± 0.3 kcal/mol
* C=CN.C=N, energy change 8.6 ± 0.3 kcal/mol
* NC1CNC1, energy change -0.9 ± 0.4 kcal/mol
* C1CN1.C=N, energy change 25.6 ± 0.3 kcal/mol
* N=CC1CN1.[H][H], energy change 30.1 ± 0.3 kcal/mol
* C1=NC1.CN, energy change 34.6 ± 0.3 kcal/mol

**PC1=C=NC=[NH+][N-]1**
* N#CP.[C-]#[N+]C=N, energy change -34.1 ± 0.5 kcal/mol
* P=c1cnc[nH+][n-]1, energy change -37.3 ± 0.5 kcal/mol
* PC1=C=NNC=N1, energy change -4.8 ± 0.5 kcal/mol
* PC1=C=NC=NN1, energy change -7.0 ± 0.5 kcal/mol

**C=NOCC=O.NC1=C2C=[PH]12**
* C=NOCC(O)C1=CPC1=N, energy change -74.0 ± 0.8 kcal/mol

**FC(F)C1CN1.N**
* NCC(N)C(F)F, energy change -28.0 ± 0.5 kcal/mol

**N=CC1CC1.O=NC(=S)SS**
* O=NC(=S)S[S-].[NH2+]=CC1CC1, energy change -7.5 ± 0.8 kcal/mol

**CC1(O)NCN1.NC(=O)Br**
* Br.CC1(OC(N)=O)NCN1, energy change -4.8 ± 0.7 kcal/mol
* CC1(OC(N)(O)Br)NCN1, energy change 6.4 ± 0.7 kcal/mol